Easiest reactions found, calculated (electronic energies, gas phase; relative to separate molecules; products apart, ions in contact; ±0.6 kcal/mol)

# C#C[C@]1(O)C=C(CN)[C@H]1CC
→ C#C/C(O)=C\C(=C/CC)CN: activation energy 30.0 kcal/mol   reaction energy -9.9 kcal/mol  (ring opening)
→ C#C/C(O)=C/C(=C/CC)CN: activation energy 38.4 kcal/mol   reaction energy -17.4 kcal/mol  (ring opening)
→ C#CC(=O)C(CC)C(=C)CN: activation energy 73.4 kcal/mol   reaction energy -16.0 kcal/mol
→ C=C1O[C@]12C=C(CN)[C@H]2CC: activation energy 76.1 kcal/mol   reaction energy +1.8 kcal/mol
→ C#CC(=O)C/C(=C/CC)CN: activation energy 76.6 kcal/mol   reaction energy -16.1 kcal/mol
→ C#CC1=C/C(=C\N)C1CC.O: activation energy 77.5 kcal/mol   reaction energy +3.9 kcal/mol  (loss of water)
→ C#C[C@]1(O)C[C@@]2(CN2)[C@H]1CC: activation energy 81.8 kcal/mol   reaction energy +7.0 kcal/mol


# CC(Cl)(CC=O)C(N)N
→ C[C@]1(Cl)C[C@H](O)N[C@@H]1N: activation energy 37.0 kcal/mol   reaction energy -6.1 kcal/mol
→ C=C(CC=O)C(N)N.Cl: activation energy 47.5 kcal/mol   reaction energy +22.4 kcal/mol  (loss of hydrogen chloride)
→ CC(Cl)(C=N)CC=O.N: activation energy 59.5 kcal/mol   reaction energy +15.9 kcal/mol  (loss of ammonia)
→ CC(C=O)(CCl)C(N)N: activation energy 67.9 kcal/mol   reaction energy +5.0 kcal/mol
→ C=C(Cl)C(N)N.C=CO: activation energy 68.0 kcal/mol   reaction energy +36.1 kcal/mol
→ C=CO.CC(Cl)=C(N)N: activation energy 69.4 kcal/mol   reaction energy +26.9 kcal/mol
→ CC(Cl)CC=O.N=CN: activation energy 72.2 kcal/mol   reaction energy +12.8 kcal/mol
→ CC(C)(Cl)C(N)N.[C-]#[O+]: activation energy 87.9 kcal/mol   reaction energy -0.6 kcal/mol  (loss of carbon monoxide)


# CC(N)(O)CCN
→ CC(=O)CCN.N: activation energy 37.7 kcal/mol   reaction energy +6.3 kcal/mol  (loss of ammonia)
→ CC(=N)CCN.O: activation energy 49.9 kcal/mol   reaction energy +13.0 kcal/mol  (loss of water)
→ C/C(N)=C/CN.O: activation energy 58.1 kcal/mol   reaction energy +13.2 kcal/mol  (loss of water)
→ C=CC(C)(N)O.N: activation energy 69.4 kcal/mol   reaction energy +16.4 kcal/mol  (loss of ammonia)
→ C.NCCC(N)=O: activation energy 76.2 kcal/mol   reaction energy -6.2 kcal/mol  (loss of methane)


# NCC(=O)/C(CCl)=N\O
→ NCC1(O)ON=C1CCl: activation energy 49.0 kcal/mol   reaction energy +11.3 kcal/mol


# CC(=O)O[S+](C)/C=C/CCl
→ CC(=O)O.C[S+]=C=CCCl: activation energy 52.1 kcal/mol   reaction energy +7.6 kcal/mol  (loss of acetic acid)
→ C/[S+]=C/C=C\Cl.CC(=O)O: activation energy 69.8 kcal/mol   reaction energy -14.8 kcal/mol  (loss of acetic acid)


# [C-]#[N+]C(N)C=N
→ NC1C=NC=N1: activation energy 46.1 kcal/mol   reaction energy -20.6 kcal/mol
→ N#CN/C=C\N: activation energy 71.1 kcal/mol   reaction energy -15.1 kcal/mol
→ [C-]#[N+]C(N)C#N.[H][H]: activation energy 106.1 kcal/mol   reaction energy +24.1 kcal/mol  (loss of hydrogen)


# C=N[C@H](C)[C@H](C)O
→ C/C=N/C.CC=O: activation energy 48.5 kcal/mol   reaction energy +13.3 kcal/mol  (loss of acetaldehyde)
→ C=NCC.CC=O: activation energy 94.5 kcal/mol   reaction energy +17.4 kcal/mol  (loss of acetaldehyde)


# CC(O)C(=N)O.[SiH3]CC(=S)Cl
→ CC(OC(=S)C[SiH3])C(=N)O.Cl: activation energy 24.9 kcal/mol   reaction energy -10.5 kcal/mol
→ C[C@H](O)C(=O)NS[C@@H](Cl)C[SiH3]: activation energy 30.4 kcal/mol   reaction energy -17.4 kcal/mol  (addition)